Isomers, calculated energies in kcal/mol (gas phase, no zero-point energy; best shapes found; ±0.7 kcal/mol)

O=C[C@]12CCS[C@H](O1)SC2 < CSC1SCCC(=O)C1=O < CSC1OC(=C=O)CCS1 < CSC(=O)SCCC#CO < CSC(O)SCC=C=C=O
0.0, 4.0, 29.5, 33.3, 45.0